Computed reactions, easiest found (gas phase, no zero-point energy; relative to the pair in contact; products in contact; closed-shell steps only; machine-learned potential, ±0.7 kcal/mol)

{"reactant": "CC(=O)OCc1ccc(Cl)cc1.[N-]=[N+]=[N-]", "reactions_kcal_mol": [{"product": "CC(=O)OC[C@@]12C=CC(Cl)=C[C@@H]1[N-]N=N2", "barrier": 40.9, "reaction_energy": 28.6, "type": "[3+2] cycloaddition"}, {"product": "CC(=O)[O-].[N-]=[N+]=NCc1ccc(Cl)cc1", "barrier": 57.5, "reaction_energy": 1.3, "type": "substitution at carbon"}]}

---

{"reactant": "C=[N+]([O-])[O-].FCCF", "reactions_kcal_mol": [{"product": "O=[N+]([O-])CCCF.[F-]", "barrier": 29.1, "reaction_energy": -8.9, "type": "substitution at carbon"}]}

---

{"reactant": "COC(=O)CC(=O)OC.O=[N+]=O", "reactions_kcal_mol": [{"product": "COC(=O)CC#[O+].CO[N+](=O)[O-]", "barrier": 71.7, "reaction_energy": 22.3}]}

---

{"reactant": "CC(=O)OCC1CC1.[Br-]", "reactions_kcal_mol": [{"product": "BrCC1CC1.CC(=O)[O-]", "barrier": 34.1, "reaction_energy": 17.6, "type": "substitution at carbon"}, {"product": "C=CCCBr.CC(=O)[O-]", "barrier": 45.6, "reaction_energy": 14.3}, {"product": "Br.C=C1CC1.CC(=O)[O-]", "barrier": 56.4, "reaction_energy": 48.6, "type": "loss of hydrogen bromide"}]}